Lowest calculated barriers found (gas phase, electronic energies; reactants and products apart; closed-shell steps only)

{
 "reactant": "C#[N+][O-].CC(=O)/C=C/Cc1ccccc1",
 "reactions_kcal_mol": [
  {
   "product": "CC(=O)[C@H]1C=NO[C@@H]1Cc1ccccc1",
   "reaction_energy": -43.8,
   "barrier": 10.5,
   "error": 1.1,
   "type": "[3+2] cycloaddition"
  }
 ]
}

{
 "reactant": "CCCC(O)(C#N)CF",
 "reactions_kcal_mol": [
  {
   "product": "C=CC.N=C=C(O)CF",
   "reaction_energy": 55.1,
   "barrier": 72.9,
   "error": 0.6,
   "type": "loss of propene"
  },
  {
   "product": "CCCCC(=O)C#N.F",
   "reaction_energy": 3.8,
   "barrier": 75.5,
   "error": 0.7,
   "type": "loss of hydrogen fluoride"
  },
  {
   "product": "CCC/C(C#N)=C\\F.O",
   "reaction_energy": 10.4,
   "barrier": 77.0,
   "error": 0.6,
   "type": "loss of water"
  },
  {
   "product": "CC/C=C(/C#N)CF.O",
   "reaction_energy": 12.5,
   "barrier": 79.2,
   "error": 0.6,
   "type": "loss of water"
  },
  {
   "product": "C[C@H]1C[C@](O)(CF)[C]N1",
   "reaction_energy": 31.4,
   "barrier": 88.6,
   "error": 0.6
  },
  {
   "product": "CCC.N#CC(=O)CF",
   "reaction_energy": 22.2,
   "barrier": 99.4,
   "error": 0.6
  },
  {
   "product": "CCCC(=O)C#N.CF",
   "reaction_energy": 17.4,
   "barrier": 107.5,
   "error": 0.6,
   "type": "loss of fluoromethane"
  }
 ]
}

{
 "reactant": "CC1=C[SiH](C)S1",
 "reactions_kcal_mol": [
  {
   "product": "C/[SiH]=C\\C(C)=S",
   "reaction_energy": 38.1,
   "barrier": 41.3,
   "error": 0.4,
   "type": "ring opening"
  },
  {
   "product": "C/[SiH]=C/C(C)=S",
   "reaction_energy": 39.2,
   "barrier": 41.3,
   "error": 0.4,
   "type": "ring opening"
  },
  {
   "product": "C#CC.C[SiH]=S",
   "reaction_energy": 43.5,
   "barrier": 45.2,
   "error": 0.4,
   "type": "retro-[2+2] cycloaddition"
  },
  {
   "product": "CC1=[S+][Si-](C)C1",
   "reaction_energy": 29.8,
   "barrier": 58.6,
   "error": 0.4,
   "type": "[1,2] hydrogen shift"
  },
  {
   "product": "C=[SiH]CC(C)=S",
   "reaction_energy": 48.0,
   "barrier": 75.1,
   "error": 0.5
  }
 ]
}

{
 "reactant": "C#CCC(O)C#N",
 "reactions_kcal_mol": [
  {
   "product": "C=C=C.N#CC=O",
   "reaction_energy": 21.6,
   "barrier": 46.4,
   "error": 0.5
  },
  {
   "product": "C#C/C=C/C#N.O",
   "reaction_energy": 8.2,
   "barrier": 69.9,
   "error": 0.5,
   "type": "loss of water"
  },
  {
   "product": "C#CCC=O.[C-]#[NH+]",
   "reaction_energy": 33.1,
   "barrier": 71.5,
   "error": 0.5
  },
  {
   "product": "C=C1CC(C#N)O1",
   "reaction_energy": -6.4,
   "barrier": 76.5,
   "error": 0.6
  },
  {
   "product": "OC1=C=NC=CC1",
   "reaction_energy": 26.7,
   "barrier": 101.4,
   "error": 2.1
  }
 ]
}